Easiest reactions found, calculated (gas phase, no zero-point energy; reactants and products apart; closed-shell steps only; from a machine-learned potential)

reactant: CP(N)C1(N)CC1
product: CP(N)C1([NH3+])[CH-]C1
reaction energy: 285 ± 2 kJ/mol
barrier: 304 ± 2 kJ/mol

reactant: CP(N)C1(N)CC1
product: CCC(=N)P(C)N
reaction energy: -54 ± 2 kJ/mol
barrier: 322 ± 9 kJ/mol

reactant: CP(N)C1(N)CC1
product: CC1(N)CCP1N
reaction energy: -38 ± 2 kJ/mol
barrier: 374 ± 9 kJ/mol

reactant: CC#CC[Si](C)(C)Cl.CNC
product: C.[CH2-][Si](Cl)(CC#CC)[NH+](C)C
reaction energy: 134 ± 3 kJ/mol
barrier: 382 ± 3 kJ/mol

reactant: C=CCC[Si](C)(C)Cl.Cl
product: CC(Cl)CC[Si](C)(C)Cl
reaction energy: -94 ± 3 kJ/mol
barrier: 135 ± 3 kJ/mol

reactant: C=CCC[Si](C)(C)Cl.Cl
product: C=CCC.C[Si](C)(Cl)Cl
reaction energy: -108 ± 3 kJ/mol
barrier: 155 ± 3 kJ/mol

reactant: C=CCC[Si](C)(C)Cl.Cl
product: C[Si](C)(Cl)CC/C=C/Cl.[H][H]
reaction energy: 75 ± 3 kJ/mol
barrier: 404 ± 3 kJ/mol

reactant: C/C=C1\C[C@](C)(P)C[C@H]1N
product: C=C(CC)C(N)CC(C)=P
reaction energy: 64 ± 3 kJ/mol
barrier: 223 ± 3 kJ/mol

reactant: C/C=C1\C[C@](C)(P)C[C@H]1N
product: C/C=C(\C)C(N)CC(C)=P
reaction energy: 61 ± 3 kJ/mol
barrier: 352 ± 3 kJ/mol

reactant: C/C=C1\C[C@](C)(P)C[C@H]1N
product: C/C=C\CC(C)(P)CC=N
reaction energy: 62 ± 3 kJ/mol
barrier: 402 ± 3 kJ/mol

reactant: C/C=C1\C[C@](C)(P)C[C@H]1N
product: C/C=C(/C=N)CC(C)(C)P
reaction energy: 45 ± 3 kJ/mol
barrier: 406 ± 3 kJ/mol

reactant: C/C=C1\C[C@](C)(P)C[C@H]1N
product: CC=C=CC(C)(P)C[CH-][NH3+]
reaction energy: 377 ± 3 kJ/mol
barrier: 426 ± 3 kJ/mol

reactant: C/C=C1\C[C@](C)(P)C[C@H]1N
product: C[C@H]1P[C@@]2(C)C[C@H]1[C@H](N)C2
reaction energy: 414 ± 3 kJ/mol
barrier: 450 ± 3 kJ/mol

reactant: C=CC(=C)CBr.FSC1=CC1Br
product: FS[C@]12CC(CBr)=CC[C@H]1[C@@H]2Br
reaction energy: -274 ± 4 kJ/mol
barrier: 48 ± 4 kJ/mol

reactant: C=CC(=C)CBr.FSC1=CC1Br
product: FS[C@]12CC=C(CBr)C[C@H]1[C@@H]2Br
reaction energy: -274 ± 4 kJ/mol
barrier: 50 ± 4 kJ/mol

reactant: C=CC(=C)CBr.FSC1=CC1Br
product: C=C/C(=C\Br)C[C@]1(SF)C[C@H]1Br
reaction energy: -171 ± 4 kJ/mol
barrier: 89 ± 4 kJ/mol

reactant: C[Si](C)(Cl)CCO.S
product: C.C[Si](S)(Cl)CCO
reaction energy: -63 ± 2 kJ/mol
barrier: 245 ± 2 kJ/mol

reactant: C[Si](C)(Cl)CCO.S
product: CCO.C[Si](C)(S)Cl
reaction energy: -63 ± 2 kJ/mol
barrier: 253 ± 2 kJ/mol

reactant: C=[N+](C)[O-].CC(=O)NC[Si](C)(C)Cl
product: CC(=O)N(CN(C)O)C[Si](C)(C)Cl
reaction energy: -50 ± 4 kJ/mol
barrier: 118 ± 4 kJ/mol

reactant: C=[N+](C)[O-].CC(=O)NC[Si](C)(C)Cl
product: C=NC.CO[Si](C)(Cl)CNC(C)=O
reaction energy: -195 ± 4 kJ/mol
barrier: 180 ± 4 kJ/mol

reactant: C/C(S)=C(C)\C=C/O
product: C/C(=C/C=O)C(C)S
reaction energy: -13 ± 2 kJ/mol
barrier: 114 ± 2 kJ/mol